Computed reactions, easiest found (electronic energies, gas phase; reactants and products apart; ±0.9 kcal/mol)

**NCC(Br)CF.SSC/N=C\Br**

| product | barrier (kcal/mol) | reaction energy (kcal/mol) | kind |
|---|---|---|---|
| Br.FCC(Br)CN/C=N\CSS | 19.4 | -0.9 |  |
| Br.C=NCSS.N=CC(Br)CF | 40.0 | 21.2 | loss of hydrogen bromide |